Substituent effects on [R]C1=CC1 with vinyl alcohol (addition), computed (gas phase, no zero-point energy; relative to separate molecules; lowest routes found)

R = benzyl: C1=C(Cc2ccccc2)C1.C=CO → O=CCC1(Cc2ccccc2)CC1

barrier, reaction energy (eV)
- carbamoyl  0.66 ± 0.03  -2.64 ± 0.03
- oxiranyl  0.69 ± 0.02  -2.52 ± 0.02
- H  0.71 ± 0.01  -2.56 ± 0.01
- fluoro  0.71 ± 0.02  -2.75 ± 0.02
- cyano  0.73 ± 0.03  -2.54 ± 0.02
- silyl  0.74 ± 0.02  -2.26 ± 0.02
- methoxymethyl  0.75 ± 0.02  -2.54 ± 0.02
- hydroxymethyl  0.77 ± 0.01  -2.59 ± 0.01
- chloro  0.77 ± 0.02  -2.59 ± 0.02
- dimethylphosphino  0.80 ± 0.03  -2.30 ± 0.03
- 2-oxopropyl  0.80 ± 0.02  -2.55 ± 0.02
- benzyl  0.81 ± 0.02  -2.52 ± 0.02
- dihydroxyboryl  0.83 ± 0.03  -2.35 ± 0.03